Calculated start, saddle point and product (gas phase, electronic energies; ±0.7 kcal/mol)

C/N=C1\C(=O)OC1N=O → CN=C=CN=O.O=C=O (retro-[2+2] cycloaddition)

Start (Å)
C 0.45 -2.18 -0.17
N 0.02 -0.97 -0.85
C 0.07 0.11 -0.21
C 0.49 0.63 1.16
O 0.93 0.25 2.18
O 0.18 1.93 0.79
C -0.28 1.55 -0.52
N -1.74 1.73 -0.76
O -2.34 2.07 0.22
H 0.78 -2.01 0.86
H -0.38 -2.88 -0.18
H 1.26 -2.62 -0.75
H 0.26 2.05 -1.32

Saddle point (Å), 37.8 kcal/mol above the start
C 0.29 -2.14 0.05
N -0.16 -0.92 -0.59
C 0.11 0.19 -0.11
C 0.75 0.79 1.18
O 1.36 0.07 1.95
O 0.47 2.02 1.15
C -0.35 1.56 -0.72
N -1.58 1.61 -1.04
O -2.72 1.66 -0.74
H 0.82 -1.95 0.98
H -0.58 -2.77 0.22
H 0.94 -2.66 -0.65
H 0.35 2.20 -1.22

Product (Å), -19.1 kcal/mol from the start
C 0.96 -1.65 0.19
N 0.66 -0.23 0.15
C 0.47 0.51 -0.77
C -1.13 0.36 2.58
O -0.91 -0.76 2.80
O -1.35 1.48 2.38
C 0.17 1.42 -1.70
N -1.17 1.61 -2.11
O -1.99 0.90 -1.56
H 1.81 -1.80 0.85
H 0.10 -2.16 0.62
H 1.17 -2.04 -0.80
H 0.93 2.04 -2.16

Bond lengths, start to saddle to product (Å; atoms in order): C3–C4 1.52, 1.56, 3.72; O6–C7 1.44, 2.10, 4.35